Loss of propene: 12 computed examples (electronic energies, gas phase; products apart; closed-shell steps only; machine-learned potential)

(reaction energy, barrier; kcal/mol)
CC(C)N(C#N)C(=O)O → C=CC.N#CN=C(O)O: 33.2 ± 0.6, 54.8 ± 0.6
CC(C)N(C#N)C(=O)O → C=CC.N=C=NC(=O)O: 31.3 ± 0.6, 56.8 ± 0.6
C=CCSC(C)N → C=CC.CC(N)=S: 2.2 ± 0.5, 41.7 ± 0.5
CC(C)NC(=O)O → C=CC.N=C(O)O: 40.1 ± 0.5, 63.6 ± 0.5
CC#C[C@](Br)(CCC)[C@H](C)S → C=CC.CC=C=C(Br)C(C)S: 26.9 ± 0.8, 60.7 ± 0.8
CCCSC(NC)N[SiH2]C → C=CC.CNC(S)N[SiH2]C: 23.0 ± 0.7, 77.5 ± 0.7
C=C(OC(C)C)N(C)OC → C=CC.CON(C)C(C)=O: -4.5 ± 0.7, 42.7 ± 0.7
CC(C)SC(C)(C)C(C)C → C=CC.CC(C)C(C)(C)S: 22.1 ± 0.7, 71.2 ± 0.7
C=C(OC(C)C)N(C)OC → C=C(O)N(C)OC.C=CC: 17.6 ± 0.7, 65.0 ± 0.7
C=CC(=O)C(O)CCC → C=C/C(O)=C/O.C=CC: 32.5 ± 0.4, 58.9 ± 0.4
CC(C)SC(C)(C)C(C)C → C=CC.CC(C)SC(C)C: 22.5 ± 0.7, 107.0 ± 0.7
CC(C)N(C=O)C(=O)O → C=CC.O=C(O)/N=C\O: 30.9 ± 0.6, 70.1 ± 0.6